Isomers by computed energy, kcal/mol (electronic energies, gas phase; best shapes found; from a machine-learned potential, ±0.5 kcal/mol)

| isomer | energy |
|---|---|
| CC#C[SiH2]Cl | 0.0 |
| CC1=C[SiH]1Cl | 8.2 |
| Cl[SiH2]C1=CC1 | 26.8 |
| CC1=C(Cl)[SiH2]1 | 45.2 |
| CC(Cl)=C=[SiH2] | 59.2 |

| isomer | energy |
|---|---|
| CC(=S)CC(C)S | 0.0 |
| C[C@H]1C[C@](C)(S)S1 | 0.1 |
| C/C(S)=C/C(C)S | 1.9 |
| C[C@@]1(S)C[C@@H](S)C1 | 7.4 |

| isomer | energy |
|---|---|
| O=NCNC=S | 0.0 |
| O=NNCC=S | 8.0 |
| N=CCON=S | 16.5 |
| O=NSC1CN1 | 20.8 |
| O=N[C@H]1N[C@H]1S | 24.3 |
| S=NOC1CN1 | 31.6 |

| isomer | energy |
|---|---|
| CC1=C(C)C(=O)CN1 | 0.0 |
| C=N/C(C)=C(/C)C=O | 28.8 |
| C/N=C(/C)C(C)=C=O | 29.6 |
| C=C(NC)C(C)=C=O | 32.1 |
| C/C(C=O)=C1/CN1C | 50.8 |

| isomer | energy |
|---|---|
| C=C(Cl)C(=S)N1CS[SiH]1S | 0.0 |
| S=C(N1CS[SiH2]1)C1(Cl)CS1 | 28.0 |
| [S-][SiH2][N+]1=C(C2(Cl)CS2)SC1 | 49.8 |